Calculated reactions, lowest barriers found (gas phase, no zero-point energy; reactants and products apart)

C=COC(=N)C(C)C
  CC(C)C#N.CC=O   Ea = 35.1 ± 0.6 kcal/mol, ΔE -2.2 ± 0.6 kcal/mol
  C[C@@H]1C[C@H](C)C(=N)O1   Ea = 97.0 ± 0.6 kcal/mol, ΔE -21.7 ± 0.6 kcal/mol

C1CC2(CC2)O1.O=C=C1CC1O
  [O-]C#CCC(O)[O+]1CCC12CC2   Ea = 42.7 ± 0.5 kcal/mol, ΔE 28.4 ± 0.5 kcal/mol

C#C/C(C=C)=N/C=C
  C#CC1=CCCC=N1   Ea = 28.8 ± 0.6 kcal/mol, ΔE -20.6 ± 0.6 kcal/mol

CC#CC1N=C(C)N1
  CC#C/C=N\C(C)=N   Ea = 28.7 ± 0.6 kcal/mol, ΔE -11.9 ± 0.6 kcal/mol
  C=C=C=CNC(C)=N   Ea = 63.8 ± 0.6 kcal/mol, ΔE -6.0 ± 0.6 kcal/mol
  C/C=C1\C2N=C(C)N12   Ea = 76.9 ± 0.6 kcal/mol, ΔE 19.4 ± 0.6 kcal/mol
  C=C=C1[C@@H]2N[C@@H](C)N12   Ea = 84.1 ± 0.6 kcal/mol, ΔE 37.4 ± 0.6 kcal/mol

CCC[C@@H]1O[C@H]2C[C@]1(Cl)S2
  C=COC(CCC)C(=S)Cl   Ea = 36.9 ± 0.7 kcal/mol, ΔE 7.3 ± 0.7 kcal/mol
  CCC[C@@H]1OC=C[C@@]1(S)Cl   Ea = 38.9 ± 0.8 kcal/mol, ΔE -6.5 ± 0.7 kcal/mol
  CCC[C@H](O)[C@]1(Cl)C=CS1   Ea = 69.4 ± 0.7 kcal/mol, ΔE 4.1 ± 0.7 kcal/mol

C=C1OC(C)=C=C(N)C1C
  C=C=O.CC#C/C(N)=C\C   Ea = 25.7 ± 0.7 kcal/mol, ΔE 9.2 ± 0.7 kcal/mol
  CC1=C=C(N)C(C)=C(C)O1   Ea = 73.5 ± 0.7 kcal/mol, ΔE -15.6 ± 0.7 kcal/mol

COC(N)(S)C(C)(S)S
  COC([NH3+])([S-])C(C)(S)S   Ea = 26.9 ± 0.6 kcal/mol, ΔE 10.5 ± 0.6 kcal/mol
  COC(=N)C(C)(S)S.S   Ea = 28.3 ± 0.6 kcal/mol, ΔE 7.7 ± 0.6 kcal/mol
  CC(S)(S)C(N)=S.CO   Ea = 33.1 ± 0.6 kcal/mol, ΔE 2.5 ± 0.6 kcal/mol
  COC(N)(S)C(C)=S.S   Ea = 40.6 ± 0.7 kcal/mol, ΔE 16.5 ± 0.6 kcal/mol
  CC(S)(S)C(=N)S.CO   Ea = 56.8 ± 0.6 kcal/mol, ΔE 13.8 ± 0.6 kcal/mol
  COC(C)(N)C(S)(S)S   Ea = 82.8 ± 0.6 kcal/mol, ΔE 2.6 ± 0.6 kcal/mol

CC#C/C(C)=C(\C)OF
  C=C(C#CC)C(C)=O.F   Ea = 6.1 ± 2.1 kcal/mol, ΔE -72.7 ± 0.6 kcal/mol
  CC#CC(C)(F)C(C)=O   Ea = 6.2 ± 2.1 kcal/mol, ΔE -82.2 ± 0.6 kcal/mol